Loss of hydrogen fluoride, calculated reaction energy (gas phase, electronic energies; products apart; closed-shell steps only; ±3 kJ/mol)

(reaction energy; kJ/mol)
OC(F)(CS)SCS | F.O=C(CS)SCS | +2
OPC(CF)CCCl | C=C(CCCl)PO.F | +48
BO[C@@](F)(Cl)[C@@H](C)N=C | BO/C(Cl)=C(/C)N=C.F | +82
CC1=C(NF)NC1P | C=C1C(=N)NC1P.F | -199
CC(C)P(C)F | C=PC(C)C.F | +179
CC#C[C@@](F)(OC)[C@@](C)(N)F | CC#CC(F)(OC)C(C)=N.F | +64
CC[C@@H](N)[C@](C)(F)CC | C/C=C(/C)C(N)CC.F | +75
C/C=C(/C=C/F)CC | C#C/C(=C/C)CC.F | +102
C=C1[SiH2][C@@H]1[C@@H](N)F | C=C1[SiH2]/C1=C\N.F | +68
FC1CC2(CC2)N=C1P | F.PC1=NC2(C=C1)CC2 | +29
C=CC1=C[C@@H](F)[C@@H](F)C1 | C=C=C1C=CC(F)C1.F | +97
N=C(F)C1CC12CCC2 | F.N=C=C1CC12CCC2 | +170
C[C@@H]1C(=O)S[C@]1(N)F | CC1C(=N)SC1=O.F | +37
C=C(CC)[C@@H](O)[C@H](N)F | C=C(CC)C(O)C=N.F | +74
C=CC1=C[C@@H](F)[C@@H](F)C1 | C=CC1=C=CC(F)C1.F | +295